Isomers by computed energy, kcal/mol (electronic energies, gas phase; best shapes found)

isomer,energy
CC(=O)OCO[Si](C)(C)C,0.0
CC(=O)OC(O)[Si](C)(C)C,28.2 ± 0.7
CC(=O)OOC[Si](C)(C)C,90.6 ± 0.7
C=C(O)OOC[Si](C)(C)C,114.4 ± 0.7

isomer,energy
C[C@H]1OC[C@H](SN)C1=S,0.0
NSC1COCCC1=S,0.2 ± 0.7
C=CC(=S)C(CO)SN,9.0 ± 0.7
C=C/C(S)=C(/CO)SN,12.3 ± 0.7
C=C[C@H]1SOC[C@H]1SN,17.4 ± 0.7
C=C[C@]1(S)OC[C@H]1SN,23.4 ± 0.7
C=C=C(S)C(CO)SN,26.9 ± 0.7

isomer,energy
C=N[C@@](C)(O)C[C@](C)(O)S,0.0
CC(=O)N(C)OC(C)(C)S,23.6 ± 0.7
CN1O[C@](C)(S)C[C@]1(C)O,24.9 ± 0.7
CC(=S)ON(C)C(C)(C)O,31.2 ± 0.7
CC(=S)CC(C)(O)N(C)O,36.0 ± 0.7

isomer,energy
NC1=NC=CCC1,0.0
N=CC1CCC1=N,28.8 ± 0.5
CCC1C=NC1=N,30.6 ± 0.5
N[C@]12CC[C@H]1C=N2,42.1 ± 0.5
C=CC1(N)C=CN1,45.9 ± 0.5

isomer,energy
CC1=C(C)SNC1,0.0
CC1=CNSC1C,1.4 ± 0.5
C=C1CCSNC1,2.1 ± 0.5
C[C@]12CNS[C@H]1C2,9.7 ± 0.5
C=NS[C@H]1C[C@@H]1C,22.9 ± 0.5
CC1(CN)CC1=S,23.8 ± 0.5

isomer,energy
[C-]#[N+]C(=N)NC,0.0
CN[C]NC#N,11.9 ± 0.4
CNC12N=C1N2,48.5 ± 0.4

isomer,energy
C[C@]1(CO)OCC[C@H](S)O1,0.0
CC(O)(CO)OCCC=S,9.1 ± 0.7
CC(O)(CO)OC/C=C/S,10.6 ± 0.7
C=C(CO)OCCC(O)S,17.2 ± 0.7
C=C(CO)OC(S)CCO,18.1 ± 0.7

isomer,energy
C=C1CC(C(C)C)=C1OC,0.0
C=C=C(OC)C(=C)C(C)C,8.4 ± 0.4
C=C=C(OC)[C@]1(C)C[C@@H]1C,14.9 ± 0.4

isomer,energy
CCOCOC(C)=O,0.0
CCCOOC(C)=O,53.2 ± 0.3
C=C(O)OOCCC,77.6 ± 0.3

isomer,energy
C=C(N)/C(=C\C)N/N=C(/N)O,0.0
C=C(N)/C(=C\C)NNC(=N)O,3.5 ± 0.8
CC1CC(N)=C1N/N=C(/N)O,5.7 ± 0.8
C=C([NH-])/C(CC)=[NH+]/N=C(/N)O,37.4 ± 0.8